Isomers by computed energy, kcal/mol (gas phase, electronic energies; best shapes found; machine-learned potential, ±0.7 kcal/mol)

| isomer | energy |
|---|---|
| CCC(=O)N1CC=NCC1 | 0 |
| CCC(=O)C1CNCC=N1 | 12 |
| C=C/N=C\C/N=C(/O)CC | 27 |
| CC[C@@]1(O)[C@@H]2CN1CC=N2 | 35 |

| isomer | energy |
|---|---|
| CCC(=C=S)C(Br)CC | 0 |
| CCSC#CC(Br)CC | 15 |
| CCC=C=C(Br)SCC | 15 |
| CCS[C@@H]1CC[C@@H]2[Br+][C-]21 | 55 |